Easiest reactions found, calculated (electronic energies, gas phase; reactants and products apart)

Reactant: CC/C=C1/NC1(C)N
Product: CC/C=C(/N)C(C)=N
Barrier: 21.9 ± 0.6 kcal/mol
Reaction energy: -24.8 ± 0.6 kcal/mol

Reactant: CC/C=C1/NC1(C)N
Product: CC/C=C(/[NH-])C(C)=[NH2+]
Barrier: 22.1 ± 0.6 kcal/mol
Reaction energy: 18.9 ± 2.1 kcal/mol

Reactant: CC/C=C1/NC1(C)N
Product: C/C=C/C(=N)C(C)N
Barrier: 43.7 ± 0.6 kcal/mol
Reaction energy: -23.8 ± 0.6 kcal/mol

Reactant: CC/C=C1/NC1(C)N
Product: CC/C=C/N=C(\C)N
Barrier: 68.6 ± 0.6 kcal/mol
Reaction energy: -29.4 ± 0.6 kcal/mol

Reactant: OC1CNC=C=C1Cl
Product: C#C/C(Cl)=C\O.C=N
Barrier: 40.2 ± 0.6 kcal/mol
Reaction energy: 15.6 ± 0.6 kcal/mol

Reactant: OC1CNC=C=C1Cl
Product: Cl.OC1C#CC=NC1
Barrier: 50.0 ± 0.6 kcal/mol
Reaction energy: 32.1 ± 0.6 kcal/mol

Reactant: OC1CNC=C=C1Cl
Product: O=CCNCC#CCl
Barrier: 51.8 ± 0.6 kcal/mol
Reaction energy: 0.3 ± 0.6 kcal/mol

Reactant: OC1CNC=C=C1Cl
Product: C=CO.N=CC#CCl
Barrier: 55.3 ± 0.6 kcal/mol
Reaction energy: 20.5 ± 0.6 kcal/mol

Reactant: OC1CNC=C=C1Cl
Product: ClC1=C=CNC=C1.O
Barrier: 62.0 ± 0.6 kcal/mol
Reaction energy: -6.2 ± 0.6 kcal/mol

Reactant: OC1CNC=C=C1Cl
Product: ClC1[C-]2C3OC1C[NH+]23
Barrier: 69.4 ± 0.6 kcal/mol
Reaction energy: 15.6 ± 0.6 kcal/mol

Reactant: OC1CNC=C=C1Cl
Product: Cl[C@@]12C=CNC[C@@H]1O2
Barrier: 71.2 ± 0.6 kcal/mol
Reaction energy: -27.4 ± 0.6 kcal/mol

Reactant: COC1=C2CC[C@@H](C)[C@@H]2C1
Product: C=C(OC)C1=CC(C)CC1
Barrier: 29.2 ± 0.4 kcal/mol
Reaction energy: -20.4 ± 0.4 kcal/mol

Reactant: COC1=C2CC[C@@H](C)[C@@H]2C1
Product: CCCCC1=C(OC)C=C1
Barrier: 103.6 ± 0.4 kcal/mol
Reaction energy: 43.0 ± 0.4 kcal/mol

Reactant: N=C(N)C(Cl)N(S)C#CO
Product: N=C(N)C(Cl)[N+]([S-])=C=CO
Barrier: 36.2 ± 0.7 kcal/mol
Reaction energy: 2.1 ± 0.7 kcal/mol

Reactant: N=C(N)C(Cl)N(S)C#CO
Product: N=C1N[C@@H](O)[C]N(S)[C@@H]1Cl
Barrier: 50.5 ± 0.7 kcal/mol
Reaction energy: -4.3 ± 0.7 kcal/mol

Reactant: N=C(N)C(Cl)N(S)C#CO
Product: N=C(N)C(Cl)N=C=C=O.S
Barrier: 59.7 ± 0.7 kcal/mol
Reaction energy: -0.8 ± 0.7 kcal/mol

Reactant: N=C(N)C(Cl)N(S)C#CO
Product: N=C1N[C@@H]([C]O)N(S)[C@@H]1Cl
Barrier: 60.6 ± 0.8 kcal/mol
Reaction energy: 4.1 ± 0.7 kcal/mol

Reactant: N=C(N)C(Cl)N(S)C#CO
Product: N=C(N)C(Cl)[N+](S)=C=C[O-]
Barrier: 60.7 ± 0.7 kcal/mol
Reaction energy: -1.6 ± 0.7 kcal/mol

Reactant: FC1=COC2=C1C2.NC1NN1
Product: N[C@@H]1NN1[C@@H]1O[C@H]2CC2=C1F
Barrier: 35.9 ± 0.8 kcal/mol
Reaction energy: -30.7 ± 0.8 kcal/mol

Reactant: FC1=COC2=C1C2.NC1NN1
Product: FC1=C2CC2(NC2NN2)OC1
Barrier: 46.5 ± 0.8 kcal/mol
Reaction energy: -28.8 ± 0.8 kcal/mol

Reactant: FC1=COC2=C1C2.NC1NN1
Product: NC1(C23CC2=C(F)CO3)NN1
Barrier: 60.0 ± 0.8 kcal/mol
Reaction energy: -35.7 ± 0.8 kcal/mol

Reactant: FC1CC=C2CC2=C=N1
Product: N#CC1=C([C@@H]2C[C@@H]2F)C1
Barrier: 37.4 ± 2.1 kcal/mol
Reaction energy: -22.4 ± 0.6 kcal/mol

Reactant: FC1CC=C2CC2=C=N1
Product: N#CC1=C([C@@H]2C[C@H]2F)C1
Barrier: 42.5 ± 2.1 kcal/mol
Reaction energy: -23.0 ± 0.6 kcal/mol

Reactant: FC1CC=C2CC2=C=N1
Product: FC1=NC2=C3CC32CC1
Barrier: 56.9 ± 0.6 kcal/mol
Reaction energy: -10.3 ± 0.6 kcal/mol

Reactant: FC1CC=C2CC2=C=N1
Product: F/C1=N/C#CC/C=C/C1
Barrier: 60.8 ± 0.7 kcal/mol
Reaction energy: -13.3 ± 0.7 kcal/mol